Lowest calculated barriers found (gas phase, no zero-point energy; reactants and products apart; closed-shell steps only)

CCOC(O)C(C)C
→ CC(C)C=O.CCO: reaction energy +60 ± 1 kJ/mol; activation energy 188 ± 1 kJ/mol
→ CCOC=C(C)C.O: reaction energy +75 ± 1 kJ/mol; activation energy 281 ± 1 kJ/mol
→ C=C.CC(C)C(O)O: reaction energy +77 ± 1 kJ/mol; activation energy 309 ± 1 kJ/mol
→ CCC.CCOC=O: reaction energy +8 ± 1 kJ/mol; activation energy 374 ± 1 kJ/mol
→ CCO[C@H](C)[C@@H](C)O: reaction energy +18 ± 1 kJ/mol; activation energy 443 ± 1 kJ/mol

OC(O)(Cl)CCCl
→ Cl.O=C(O)CCCl: reaction energy -18 ± 2 kJ/mol; activation energy 76 ± 2 kJ/mol
→ Cl.OC(O)=CCCl: reaction energy +81 ± 2 kJ/mol; activation energy 133 ± 2 kJ/mol
→ O.O=C(Cl)CCCl: reaction energy +22 ± 2 kJ/mol; activation energy 192 ± 2 kJ/mol
→ C=CC(O)(O)Cl.Cl: reaction energy +95 ± 2 kJ/mol; activation energy 263 ± 2 kJ/mol
→ Cl.OC1(Cl)CCO1: reaction energy +121 ± 2 kJ/mol; activation energy 301 ± 2 kJ/mol
→ CC(Cl)C(O)(O)Cl: reaction energy -2 ± 2 kJ/mol; activation energy 305 ± 2 kJ/mol

C=C(Cl)CN
→ C=C1CN1.Cl: reaction energy +162 ± 1 kJ/mol; activation energy 274 ± 1 kJ/mol
→ C#CCN.Cl: reaction energy +136 ± 1 kJ/mol; activation energy 290 ± 1 kJ/mol
→ C/C(Cl)=C/N: reaction energy -32 ± 1 kJ/mol; activation energy 305 ± 2 kJ/mol
→ C=C=CN.Cl: reaction energy +124 ± 1 kJ/mol; activation energy 307 ± 1 kJ/mol
→ CC1(Cl)CN1: reaction energy +37 ± 1 kJ/mol; activation energy 336 ± 1 kJ/mol
→ NC/C=C\Cl: reaction energy +11 ± 1 kJ/mol; activation energy 377 ± 2 kJ/mol
→ C=CCl.C=N: reaction energy +108 ± 1 kJ/mol; activation energy 378 ± 2 kJ/mol

NCC(O)(O)Cc1ccco1
→ NCC(=O)Cc1ccco1.O: reaction energy +52 ± 3 kJ/mol; activation energy 185 ± 3 kJ/mol
→ C=C1CC=CO1.NCC(=O)O: reaction energy +85 ± 3 kJ/mol; activation energy 206 ± 3 kJ/mol
→ Cc1ccco1.NCC(=O)O: reaction energy +9 ± 3 kJ/mol; activation energy 342 ± 3 kJ/mol
→ CN.O=C(O)Cc1ccco1: reaction energy +28 ± 3 kJ/mol; activation energy 368 ± 3 kJ/mol

FCC(=S)Cl
→ Cl.FC=C=S: reaction energy +127 ± 1 kJ/mol; activation energy 238 ± 1 kJ/mol
→ F/C=C(/S)Cl: reaction energy +24 ± 1 kJ/mol; activation energy 250 ± 1 kJ/mol
→ C=C(Cl)SF: reaction energy +63 ± 1 kJ/mol; activation energy 289 ± 2 kJ/mol
→ FC1(Cl)CS1: reaction energy +17 ± 1 kJ/mol; activation energy 295 ± 2 kJ/mol

CN1[SiH2]C1=O.NC1(F)CC1=O
→ C/N=C(\O)[SiH2]F.N=C1CC1=O: reaction energy -122 ± 3 kJ/mol; activation energy -30 ± 3 kJ/mol
→ CN1[SiH2][C@]1(O)N[C@@]1(F)CC1=O: reaction energy +11 ± 3 kJ/mol; activation energy 194 ± 3 kJ/mol

C=C1CCCS1.SCCCCl
→ CC1(SCCCCl)CCCS1: reaction energy -86 ± 3 kJ/mol; activation energy 155 ± 9 kJ/mol
→ ClCCCSCC1CCCS1: reaction energy -82 ± 3 kJ/mol; activation energy 243 ± 9 kJ/mol
→ SC[C@H](CCl)C[C@H]1CCCS1: reaction energy -86 ± 3 kJ/mol; activation energy 385 ± 3 kJ/mol

CO[C@](Cl)(CF)[C@@H](C)Cl
→ CO/C(=C\F)C(C)Cl.Cl: reaction energy +92 ± 3 kJ/mol; activation energy 176 ± 3 kJ/mol
→ CO/C(CF)=C(\C)Cl.Cl: reaction energy +85 ± 3 kJ/mol; activation energy 180 ± 3 kJ/mol
→ CO/C(=C/F)C(C)Cl.Cl: reaction energy +85 ± 3 kJ/mol; activation energy 199 ± 3 kJ/mol
→ CC(Cl)C(=O)CF.CCl: reaction energy +22 ± 3 kJ/mol; activation energy 322 ± 3 kJ/mol
→ CC(Cl)/C(Cl)=C\F.CO: reaction energy +92 ± 3 kJ/mol; activation energy 337 ± 3 kJ/mol

OCCC(O)O
→ O.O=CCCO: reaction energy +43 ± 1 kJ/mol; activation energy 194 ± 1 kJ/mol
→ C=CC(O)O.O: reaction energy +64 ± 1 kJ/mol; activation energy 290 ± 1 kJ/mol
→ O.O/C=C/CO: reaction energy +84 ± 1 kJ/mol; activation energy 303 ± 1 kJ/mol
→ O=C(O)CCO.[H][H]: reaction energy +32 ± 1 kJ/mol; activation energy 347 ± 1 kJ/mol
→ CCO.O=CO: reaction energy +12 ± 1 kJ/mol; activation energy 353 ± 1 kJ/mol
→ C=O.CC(O)O: reaction energy +82 ± 1 kJ/mol; activation energy 390 ± 1 kJ/mol

O[C@]12OC[C@H]1CN=C2F
→ O=C1C(F)=NCC1CO: reaction energy -62 ± 3 kJ/mol; activation energy 173 ± 3 kJ/mol
→ C=CC/N=C(/F)C(=O)O: reaction energy -40 ± 3 kJ/mol; activation energy 207 ± 3 kJ/mol
→ C=O.OC1=CCN=C1F: reaction energy +46 ± 3 kJ/mol; activation energy 235 ± 3 kJ/mol
→ OCC1C=NC(F)=C1O: reaction energy +1 ± 3 kJ/mol; activation energy 266 ± 3 kJ/mol
→ O=C1OCC1C/N=C/F: reaction energy -40 ± 3 kJ/mol; activation energy 281 ± 3 kJ/mol
→ O=C1OCCCN=C1F: reaction energy -60 ± 3 kJ/mol; activation energy 323 ± 3 kJ/mol

CC#C/C=N/OC(=O)O
→ CC#CC#N.O=C(O)O: reaction energy -150 ± 3 kJ/mol; activation energy 143 ± 3 kJ/mol
→ C=C=C=CNOC(=O)O: reaction energy +83 ± 3 kJ/mol; activation energy 284 ± 3 kJ/mol

CNOC(=N)OCF
→ C=N.NC(=O)OCF: reaction energy -166 ± 2 kJ/mol; activation energy 158 ± 3 kJ/mol
→ C=N.N=C(O)OCF: reaction energy -82 ± 2 kJ/mol; activation energy 240 ± 3 kJ/mol